Calculated start, saddle point and product (gas phase, electronic energies; from a machine-learned potential, ±2 kJ/mol)

C=C[C@H]1CCO[C@H]1F → C=CC1[C]OCC1.F (loss of hydrogen fluoride)

17
reactant, positions in Å
C 1.5 -1.5 -1.3
C 0.2 -1.2 -1.2
C -0.4 -0.4 -0.1
C 0.5 0.1 1.0
C -0.4 1.2 1.7
O -1.4 1.5 0.7
C -1.2 0.8 -0.5
F -0.4 1.6 -1.3
H 1.8 -2.1 -2.2
H 2.2 -1.3 -0.5
H -0.5 -1.4 -2.1
H -1.2 -1.1 0.4
H 1.4 0.6 0.5
H 0.8 -0.7 1.7
H -0.9 0.8 2.5
H 0.2 2.0 2.0
H -2.1 0.7 -1.0

17
transition state, 241 kJ/mol above the reactant
C 1.8 -0.7 -1.2
C 0.5 -0.6 -1.2
C -0.4 -0.7 -0.0
C 0.2 -0.4 1.3
C -0.1 1.1 1.5
O -1.3 1.3 0.7
C -1.5 0.3 -0.1
F -1.9 0.8 -2.2
H 2.4 -0.6 -2.1
H 2.4 -0.9 -0.3
H -0.1 -0.4 -2.1
H -0.9 -1.7 -0.0
H 1.3 -0.6 1.4
H -0.3 -0.9 2.1
H -0.3 1.5 2.5
H 0.7 1.7 1.0
H -2.2 0.4 -1.0

17
product, +186 kJ/mol relative to the reactant
C 1.9 -0.3 -1.2
C 0.6 -0.6 -1.2
C -0.3 -0.7 -0.0
C 0.3 -0.5 1.4
C 0.1 1.0 1.6
O -1.1 1.3 0.7
C -1.3 0.4 -0.2
F -3.1 0.4 -2.2
H 2.4 -0.2 -2.1
H 2.4 -0.2 -0.3
H 0.1 -0.7 -2.2
H -0.9 -1.7 -0.1
H 1.3 -0.8 1.4
H -0.3 -1.1 2.1
H -0.2 1.3 2.6
H 0.9 1.6 1.2
H -2.5 0.5 -1.4

Bond lengths, start to saddle to product (Å; atoms in order): C7–F8 1.39, 2.25, 2.71; C7–H17 1.09, 1.15, 1.76; F8–H17 1.99, 1.38, 0.96


CC[C@@](F)(C=O)[C@H](C)O → CC/C(F)=C/O.CC=O (loss of acetaldehyde)

20
reactant, positions in Å
C -0.1 -2.0 -1.5
C -0.6 -0.7 -0.9
C 0.2 -0.3 0.4
F 0.2 -1.4 1.2
C 1.7 -0.0 0.0
O 2.6 -0.7 0.4
C -0.4 0.9 1.1
C -0.6 2.1 0.4
O 0.4 1.2 2.3
H -0.2 -2.8 -0.8
H 0.9 -1.9 -1.8
H -0.7 -2.2 -2.4
H -1.6 -0.8 -0.6
H -0.5 0.1 -1.6
H 1.8 0.8 -0.7
H -1.4 0.5 1.5
H -1.0 2.9 1.0
H 0.4 2.5 0.0
H -1.3 2.0 -0.5
H 0.6 0.3 2.7

20
transition state, 167 kJ/mol above the reactant
C -0.6 -2.1 -1.6
C -0.7 -0.8 -1.0
C 0.3 -0.6 0.2
F 0.1 -1.5 1.2
C 1.5 -0.0 0.1
O 2.3 0.1 1.1
C -0.2 1.0 1.4
C -0.4 2.3 0.5
O 0.6 1.0 2.4
H -0.8 -2.9 -0.9
H 0.4 -2.3 -2.0
H -1.3 -2.2 -2.4
H -1.7 -0.6 -0.6
H -0.4 0.0 -1.7
H 1.7 0.6 -0.8
H -1.2 0.4 1.5
H -0.9 3.0 1.1
H 0.6 2.7 0.3
H -0.9 2.1 -0.4
H 1.6 0.5 1.9

20
product, +60 kJ/mol relative to the reactant
C -0.1 -2.2 -2.2
C -0.1 -0.7 -2.0
C 0.5 -0.3 -0.7
F -0.3 -0.7 0.3
C 1.6 0.4 -0.5
O 2.1 0.8 0.7
C -0.6 1.0 2.9
C -1.1 1.9 1.9
O 0.5 0.5 3.0
H -0.8 -2.7 -1.4
H 0.9 -2.7 -2.1
H -0.6 -2.5 -3.1
H -1.1 -0.3 -2.2
H 0.6 -0.3 -2.8
H 2.2 0.7 -1.4
H -1.3 0.8 3.7
H -1.4 2.8 2.3
H -0.3 2.1 1.1
H -1.9 1.4 1.4
H 1.5 0.5 1.4

Changing bonds at start, saddle and product (Å; atoms numbered as listed): C3–C7 1.53, 2.09, 4.02; O9–H20 0.96, 1.22, 1.86; O6–H20 3.24, 1.18, 0.97